Lowest calculated barriers found (gas phase, electronic energies; products apart; closed-shell steps only)

C#CCC[C@@]1(C)[C@H](C)[C@H]1Cl
* C#CCCC(C)/C(C)=C/Cl, Ea = 68.7 ± 2.1 kcal/mol, ΔE = -8.0 ± 0.7 kcal/mol
* C#CCC/C(C)=C(\Cl)CC, Ea = 72.7 ± 0.7 kcal/mol, ΔE = -9.2 ± 0.7 kcal/mol
* C#CCCC1(C)C=C1C.Cl, Ea = 76.1 ± 0.7 kcal/mol, ΔE = 38.8 ± 0.7 kcal/mol


C=CC(=N)/C(=C\C)CN
* C/C=C1/CNCCC1=N, Ea = 48.4 ± 0.6 kcal/mol, ΔE = -13.1 ± 0.6 kcal/mol
* C=C/C(N)=C(/C=C)CN, Ea = 65.8 ± 2.1 kcal/mol, ΔE = 0.9 ± 0.6 kcal/mol
* C/C=C(\C#N)CN.C=C, Ea = 103.0 ± 0.6 kcal/mol, ΔE = 6.6 ± 0.6 kcal/mol


C/C=C1\N[C@@H](O)C=N[C@@H]1C
* C/C=C1\N=CC=NC1C.O, Ea = 52.0 ± 0.7 kcal/mol, ΔE = 8.9 ± 0.7 kcal/mol


OC1C=NNCC1
* OC1=C[N-][NH2+]CC1, Ea = 49.6 ± 0.5 kcal/mol, ΔE = 39.3 ± 0.5 kcal/mol
* OC1C[CH-][NH+]=NC1, Ea = 65.8 ± 0.5 kcal/mol, ΔE = 17.5 ± 0.5 kcal/mol
* C1=CN=NCC1.O, Ea = 68.0 ± 0.5 kcal/mol, ΔE = 18.9 ± 0.5 kcal/mol
* C1=CCNN=C1.O, Ea = 69.2 ± 0.5 kcal/mol, ΔE = 10.4 ± 0.5 kcal/mol
* OC1[C]NNCC1, Ea = 78.9 ± 0.5 kcal/mol, ΔE = 38.6 ± 0.5 kcal/mol
* C1=CCCNN=1.O, Ea = 89.9 ± 0.5 kcal/mol, ΔE = 53.8 ± 0.5 kcal/mol
* CCN/N=C\C=O, Ea = 93.2 ± 0.5 kcal/mol, ΔE = 5.0 ± 0.5 kcal/mol
* C=N/N=C\C(C)O, Ea = 96.7 ± 2.1 kcal/mol, ΔE = 13.9 ± 0.5 kcal/mol


NCC1=C(/C=N/N)CS1
* C=C(/C=N/N)C(=S)CN, Ea = 28.5 ± 0.6 kcal/mol, ΔE = 0.7 ± 0.6 kcal/mol
* N.N#CC1=C(CN)SC1, Ea = 58.8 ± 0.6 kcal/mol, ΔE = -16.8 ± 0.6 kcal/mol


C=C1NCC(C)N1C
* C=CCN/C(C)=N/C, Ea = 63.6 ± 0.6 kcal/mol, ΔE = 8.4 ± 0.6 kcal/mol
* C=C1[N-]CC(C)[NH+]1C, Ea = 71.9 ± 0.6 kcal/mol, ΔE = 39.4 ± 0.6 kcal/mol
* C=NC(=C)N(C)CC, Ea = 114.3 ± 0.7 kcal/mol, ΔE = 20.7 ± 0.6 kcal/mol